Calculated reaction path (gas phase, no zero-point energy; from a machine-learned potential, ±2 kJ/mol)

BC1CCN1C#N → BC1CN(C#N)C1

14
reactant, positions in Å
B -0.02 -1.13 1.75
C -0.26 -0.06 0.66
C 0.99 0.77 0.22
C 0.47 0.64 -1.22
N -0.39 -0.48 -0.77
C -1.60 -0.69 -1.32
N -2.64 -0.90 -1.80
H 0.28 -0.75 2.84
H -0.07 -2.29 1.51
H -1.07 0.63 0.94
H 1.92 0.24 0.38
H 1.06 1.78 0.63
H -0.11 1.50 -1.54
H 1.18 0.36 -1.99

14
transition state, 137 kJ/mol above the reactant
B 0.76 -0.73 1.39
C -0.61 0.06 0.63
C 0.56 0.75 0.31
C 0.44 0.31 -1.13
N -0.78 -0.48 -0.73
C -1.92 -0.24 -1.38
N -2.92 -0.07 -1.95
H 0.67 -0.44 2.54
H 0.65 -1.83 0.94
H -1.42 0.21 1.32
H 1.84 -0.33 0.96
H 1.06 1.60 0.75
H 0.19 1.13 -1.79
H 1.23 -0.31 -1.55

14
product, 2 kJ/mol relative to the reactant
B 1.55 -0.40 1.27
C -0.81 -0.19 0.66
C 0.56 0.58 0.58
C 0.41 0.50 -0.95
N -0.65 -0.53 -0.77
C -1.71 -0.59 -1.58
N -2.63 -0.67 -2.29
H 1.79 -0.27 2.43
H -0.88 -1.07 1.31
H -1.65 0.48 0.86
H 1.98 -1.33 0.67
H 0.51 1.58 1.01
H 0.02 1.41 -1.39
H 1.26 0.13 -1.52

Changing bonds at start, saddle and product (Å; atoms numbered as listed): B1–C2 1.55, 1.76, 2.45; B1–H9 1.19, 1.19, 2.53; C3–H11 1.09, 1.79, 2.38; B1–C3 2.64, 1.84, 1.55; B1–H11 2.74, 1.23, 1.19; C2–H9 2.40, 2.30, 1.09